Isomers by computed energy, kcal/mol (electronic energies, gas phase; best shapes found; from a machine-learned potential, ±0.6 kcal/mol)

C[C@@]1(C=N)OC[C@H]1Cl < NCCC1=C(Cl)CO1 < N[C@@H]1C[C@]12OC[C@H]2Cl < N[C@@H]1C=C1[C@H](Cl)CO
0.0, 12.7, 18.1, 23.6

---

C/C(F)=C(/C)CBr < C=C(C)C(C)(F)Br < C=C(F)C(C)(C)Br < C=C(C)C(F)CBr < C[C@]1(Br)C[C@@]1(C)F
0.0, 1.1, 1.7, 4.8, 12.8

---

C[C@@H](S)[C@](Br)(CC=O)C(=N)O < C[C@@H](S)[C@]1(Br)CCONC1=O < C[C@@H](S)[C@]1(Br)CCON=C1O
0.0, 21.9, 29.3

---

CCC1=NCOC1(C)C < C=NC(C)(CC)C(C)=O < C=C1OCNC1(C)CC
0.0, 9.2, 9.6

---

CCN(O)C(C)(C)C(=O)Br < CC1(C)N(O)CCC1(O)Br < CCN1OC(O)(Br)C1(C)C
0.0, 0.4, 14.8

---

CC1CNCOC(CC#N)=N1 < C=NCOC(CC#N)/N=C\C < C=C=NC(C)/N=C/OCN=C
0.0, 25.7, 44.8